Hydrogen transfer between molecules: 10 computed examples (gas phase, electronic energies; relative to the pair in contact; products in contact; machine-learned potential)

(reaction energy, barrier; kJ/mol)
- C=C(C)/C=N/C.[O-]O → C=C([CH2-])/C=N/C.OO: 14 ± 2, 45 ± 2
- C=NCc1ccc(OC)cc1.[OH-] → C=NCc1[c-]cc(OC)cc1.O: 29 ± 4, 31 ± 4
- C=C[O-].C=NCC=O → C=N/C=C\[O-].CC=O: -56 ± 2, 55 ± 2
- C/N=C/C(C)(C)C.[OH-] → C/N=[C-]/C(C)(C)C.O: 32 ± 2, 39 ± 2
- C=NCC(C)=O.[F-] → C=NCC(=C)[O-].F: 21 ± 2, 28 ± 2
- C=NCC.[OH-] → O.[CH-]=NCC: 29 ± 1, 37 ± 2
- C=NCc1ccc(C#N)cc1.[OH-] → O.[CH-]=NCc1ccc(C#N)cc1: 43 ± 4, 46 ± 4
- C=NCC1CO1.[OH-] → O.[CH-]=NCC1CO1: 18 ± 2, 26 ± 2
- C/N=C/CCl.C=[NH2+] → C/[NH+]=C/CCl.C=N: -9 ± 2, 4 ± 2
- C=NCF.[NH4+] → C=[NH+]CF.N: -5 ± 1, 3 ± 1